Computed reactions and their energies (gas phase, no zero-point energy; relative to separate molecules; products apart, ions in contact; closed-shell steps only; machine-learned potential)

From CC(C=N)C1=CCC1
- C=CC(=C)C(C)C=N: energy change -9.0 ± 0.6 kcal/mol  (ring opening)
- C[C@H]1[C@H](N)[C@@]12C=CC2: energy change 14.5 ± 0.6 kcal/mol
- C/C(=C/N)C1=CCC1: energy change -4.3 ± 0.6 kcal/mol  ([1,3] hydrogen shift)
- C[C@H]1C=N[C@@H]2CC[C@@H]12: energy change 10.3 ± 0.6 kcal/mol

From C=C1N=CSC1C=C=N
- N=C1C[C@]23N=CS[C@H]2[C@H]13: energy change 4.5 ± 0.6 kcal/mol
- CC(/C=C\C#N)=N/C=S: energy change -8.8 ± 0.6 kcal/mol
- C=C1C=CC(=N)N1C=S: energy change -23.8 ± 0.6 kcal/mol  ([3,3] sigmatropic shift)
- C=C1N=CS[C@H]1[C@H]1C=N1: energy change 17.4 ± 0.6 kcal/mol

From C=NCC1COC1
- C1=COC1.C=NC: energy change 28.8 ± 0.5 kcal/mol
- C=CCN=C.C=O: energy change 10.2 ± 0.5 kcal/mol  (retro-[2+2] cycloaddition)
- C=NC[C-]1C[OH+]C1: energy change 84.4 ± 0.5 kcal/mol  (hydrogen shift)
- C=NCC(=C)CO: energy change -12.4 ± 0.5 kcal/mol

From C=C1NNC(=O)C1C
- C=C1NN=C(O)C1C: energy change 4.7 ± 0.6 kcal/mol  ([1,3] hydrogen shift)
- C[C@H]1C(=O)N2N[C@]12C: energy change 32.3 ± 0.6 kcal/mol

From C1=NOC=NS1.NC(N)SS
- NC(N)SSC1NSC=NO1: energy change -13.3 ± 0.8 kcal/mol  (addition)

From C/N=C(\C)CCl
- CN/C(C)=C/Cl: energy change 2.7 ± 0.4 kcal/mol  ([1,3] hydrogen shift)
- C=NC(=C)C.Cl: energy change 17.9 ± 0.4 kcal/mol  (loss of hydrogen chloride)
- C=NC(=C)CCl.[H][H]: energy change 37.7 ± 0.4 kcal/mol  (loss of hydrogen)
- CN1CC1(C)Cl: energy change 16.2 ± 0.4 kcal/mol
- C=N/C(C)=C\Cl.[H][H]: energy change 37.3 ± 0.4 kcal/mol  (loss of hydrogen)

From CSC(C)(O)C1=C=CO1
- CC(=[OH+])C1=C=CO1.C[S-]: energy change 10.2 ± 2.1 kcal/mol  (dissociation)

From C=CC1(CC)COON1C=O
- C=C/C(CC)=[N+](\[O-])C=O.C=O: energy change -21.2 ± 0.8 kcal/mol  (retro-[3+2] cycloaddition)
- C=CC(CC)(C[O-])[N+](=O)C=O: energy change 9.4 ± 2.1 kcal/mol  (ring opening)
- CC/C1=C/CO/C=N/OOC1: energy change 29.8 ± 0.8 kcal/mol  ([3,3] sigmatropic shift)
- C=C=C(CC)COO/N=C/O: energy change 30.3 ± 0.8 kcal/mol

From CCC(=C=C=CS)CC
- CCC(=C=CC=S)CC: energy change -11.8 ± 0.6 kcal/mol  ([1,3] hydrogen shift)
- C=C.CCC#C/C=C/S: energy change 19.6 ± 0.6 kcal/mol  (loss of ethylene)

From CCCC(=O)F.N=C1ONCS1
- CC/C=C(/F)OC1(N)ONCS1: energy change 14.8 ± 0.8 kcal/mol  (addition)
- CCCC(O)(F)N1CSC(=N)O1: energy change -3.0 ± 0.8 kcal/mol  (addition)
- CCCC(O)(F)/N=C1\ONCS1: energy change -2.8 ± 0.8 kcal/mol  (addition)

From C/N=C(\COC)OC(F)(F)F
- C=C(NC)OC(F)(F)F.C=O: energy change 13.7 ± 0.8 kcal/mol  (loss of formaldehyde)
- COCC(=O)N(C)C(F)(F)F: energy change -13.8 ± 0.8 kcal/mol  ([1,3] shift of a group)
- C=NC(=C)OC(F)(F)F.CO: energy change 18.5 ± 0.8 kcal/mol  (loss of methanol)

From C/N=C/COc1ccccc1
- CN1[C@H]2C=C[C@@H]3C(=C2)OC[C@@H]31: energy change 51.3 ± 0.8 kcal/mol
- C/N=C1/COC2=CCC=CC21: energy change 18.1 ± 0.8 kcal/mol
- C/N=C/C=O.c1ccccc1: energy change 7.1 ± 0.8 kcal/mol